Reactions found by calculation (electronic energies, gas phase; products apart; from a machine-learned potential, ±0.6 kcal/mol)

reactant: C[S:1][C@@:2](N)([C@@H](O)CO)[OH:3]
product: C[SH:1].N[C:2](C(O)CO)=[O:3]
bonds: broken S1-C2, O3-H4; formed S1-H4
barrier: 31 kcal/mol
reaction energy: -3 kcal/mol

reactant: CS[C@:1]([C@@H](O)CO)([NH2:2])[OH:3]
product: CS[C:1](C(O)CO)=[O:3].[NH3:2]
bonds: broken C1-N2, O3-H4; formed N2-H4
barrier: 40 kcal/mol
reaction energy: 1 kcal/mol

reactant: CS[C@@:1]([C@H](O)CO)([NH2:2])[OH:3]
product: CS[C:1](C(O)CO)=[NH:2].[OH2:3]
bonds: broken C1-O3, N2-H4; formed O3-H4
barrier: 56 kcal/mol
reaction energy: 8 kcal/mol

reactant: CS[C@](N)(O)[C@@H:1]([OH:2])[CH2:3]O
product: CSC(N)(O)/[CH:1]=[CH:3]\O.[OH2:2]
bonds: broken C1-O2, C3-H4; formed O2-H4
barrier: 77 kcal/mol
reaction energy: 11 kcal/mol